Calculated reactions (electronic energies, gas phase; closed-shell steps only)

From O=C1NC(=O)[C@@H](C2CCC2)[C@@H]1c1ccco1
  O=C=NC(=O)C(CC1CCC1)c1ccco1   activation energy 108 ± 1 kcal/mol


From CC(C)=C(N)C(C)(C)CN
  C=C(C)C(=N)C(C)(C)CN.[H][H]   activation energy 66 ± 1 kcal/mol  (loss of hydrogen)
  CC1(C)CNC(C)(C)C1N   activation energy 79 ± 2 kcal/mol
  C.C=C(C)/C(N)=C(\C)CN   activation energy 81 ± 1 kcal/mol  (loss of methane)
  C=N.CC(C)=C(N)C(C)C   activation energy 101 ± 1 kcal/mol
  C.C=C=C(N)C(C)(C)CN   activation energy 107 ± 2 kcal/mol  (loss of methane)
  CCC(C)(N)C(N)=C(C)C   activation energy 107 ± 1 kcal/mol
  C=C(C)[C]N.CC(C)CN   activation energy 111 ± 1 kcal/mol


From CC1=C=COCC1O
  C#C/C(C)=C\O.C=O   activation energy 34 ± 1 kcal/mol  (retro-[4+2] cycloaddition)
  C#C/C(C)=C/O.C=O   activation energy 35 ± 1 kcal/mol  (retro-[4+2] cycloaddition)
  CC#CCOCC=O   activation energy 43 ± 1 kcal/mol


From C=CC(C)(C)C(O)SCCC
  CC=C(C)C.CCCSC=O   activation energy 44 ± 1 kcal/mol
  C=CC(C)(C)C=O.CCCS   activation energy 49 ± 1 kcal/mol
  C=CC(C)C.CCCSC=O   activation energy 89 ± 1 kcal/mol
  C=C.C=CC(C)(C)C(O)SC   activation energy 92 ± 2 kcal/mol  (loss of ethylene)
  C=C1[S+]([CH2-])C(O)C1(C)C.CC   activation energy 107 ± 2 kcal/mol  (loss of ethane)


From C=NC=C=C1CCNC(O)N1
  C=NC=C=C1CCN=CN1.O   activation energy 40 ± 1 kcal/mol  (loss of water)
  C=NC=C=C(CCN)NC=O   activation energy 48 ± 1 kcal/mol
  C=NC=C=C(N)CC/N=C/O   activation energy 60 ± 1 kcal/mol
  C=NC=C=C1CCNC=N1.O   activation energy 69 ± 1 kcal/mol  (loss of water)
  C=N/C=C\C1=NC(O)NCC1   activation energy 69 ± 1 kcal/mol  ([1,3] hydrogen shift)
  C=N/C=C\C1=CCNC(O)N1   activation energy 76 ± 1 kcal/mol  ([1,3] hydrogen shift)
  C=NC=C=C(C)NC(O)N=C   activation energy 107 ± 1 kcal/mol


From COC[C@@H]1C(=O)NC(=O)[C@@H]1C#N
  COC[C@@H]1C(=O)N=C(O)[C@@H]1C#N   activation energy 56 ± 1 kcal/mol  ([1,3] hydrogen shift)
  COC[C@@H]1C(O)=NC(=O)[C@@H]1C#N   activation energy 59 ± 1 kcal/mol  ([1,3] hydrogen shift)
  COCC(C=C=N)C(=O)N=C=O   activation energy 94 ± 1 kcal/mol
  COCCC(C#N)C(=O)N=C=O   activation energy 114 ± 1 kcal/mol